Computed activation energies (gas phase, no zero-point energy; relative to separate molecules; closed-shell steps only; machine-learned potential)

From CC1(F)ONC(=O)C1=O
- CC(=O)F.N=C=O.[C-]#[O+]: Ea = 32.1 ± 0.6 kcal/mol
- CC1(F)ON=C(O)C1=O: Ea = 52.4 ± 0.6 kcal/mol
- C=C1ONC(=O)C1=O.F: Ea = 54.8 ± 0.6 kcal/mol
- CC1(F)ONC1=O.[C-]#[O+]: Ea = 61.6 ± 0.7 kcal/mol
- C=C(F)C(=O)C(=O)NO: Ea = 70.0 ± 0.6 kcal/mol


From C=CC(=C)C.CC#CC1CN1
- CC1=CCC(C)=C(C2CN2)C1: Ea = 28.0 ± 0.8 kcal/mol
- C=CC(C)(C)N1CC1C#CC: Ea = 55.3 ± 0.8 kcal/mol


From CSC(C)(Cl)NSNN
- CS/C(C)=N/SNN.Cl: Ea = 25.4 ± 0.6 kcal/mol
- CC(C)(NSNN)SCl: Ea = 42.5 ± 0.6 kcal/mol
- CC(=S)NSNN.CCl: Ea = 74.8 ± 0.6 kcal/mol


From CO[C]C1=C(C)C1
- CO[C@H]1C2=C(C)[C@H]21: Ea = 31.4 ± 0.3 kcal/mol


From C#CC(C)ONC
- C=C=CC.CN=O: Ea = 42.0 ± 0.6 kcal/mol
- C#CC(C)O.C=N: Ea = 59.8 ± 0.5 kcal/mol


From C[C@H]1S[C@]1(C)CBr
- C/C(S)=C(\C)CBr: Ea = 55.7 ± 2.1 kcal/mol
- C=CC(C)(S)CBr: Ea = 61.4 ± 0.5 kcal/mol


From CN(C)C1CN1.F
- CN(C)C(N)CF: Ea = 45.0 ± 0.5 kcal/mol
- CF.CNC1CN1: Ea = 68.8 ± 0.5 kcal/mol


From C=C1C(Cl)=CC1F
- C=C=C(Cl)/C=C/F: Ea = 37.4 ± 0.5 kcal/mol
- FCC1=C(Cl)C=C1: Ea = 83.2 ± 2.1 kcal/mol
- CC1=C(Cl)C=C1F: Ea = 88.1 ± 0.5 kcal/mol
- C[C@]12C(Cl)=C1[C@H]2F: Ea = 94.1 ± 0.5 kcal/mol


From OC#CN1CC(F)=CC1Br
- [O-]C=C=[N+]1CC(F)=CC1Br: Ea = 54.8 ± 0.7 kcal/mol


From C#CCC1CN1.NN
- C=C(CC1CN1)NN: Ea = 69.9 ± 2.1 kcal/mol


From CC1=C(F)OC2CC2=C1Cl
- C/C(C(=O)F)=C(\Cl)C1=CC1: Ea = 22.7 ± 0.7 kcal/mol
- C=C1C(Cl)=C(C)[C@]2(F)O[C@H]12: Ea = 31.5 ± 2.1 kcal/mol
- CC1=C(Cl)C2=C(C2)OC1F: Ea = 65.6 ± 0.7 kcal/mol
- CC1C(F)=[O+][C-]2CC2=C1Cl: Ea = 70.3 ± 0.7 kcal/mol


From CC(C)(O)OCNN
- CC(C)=O.NNCO: Ea = 45.7 ± 0.6 kcal/mol
- C=NN.CC(C)(O)O: Ea = 53.4 ± 0.6 kcal/mol
- C=C(C)OCNN.O: Ea = 71.0 ± 0.6 kcal/mol
- C=C(C)O.NNCO: Ea = 71.0 ± 0.6 kcal/mol
- C.CC(=O)OCNN: Ea = 78.9 ± 0.6 kcal/mol